O=C=CCCl with 9 partners: lowest calculated barriers found (gas phase, no zero-point energy; reactants and products apart; from a machine-learned potential, ±0.5 kcal/mol)

| partner | products | barrier (kcal/mol) | reaction energy (kcal/mol) |
|---|---|---|---|
| methylborane | CBO/C=C/CCl | 5 | -59 |
| ethanol | C=CC(=O)OCC.Cl | 9 | -25 |
| dimethylborane | C=CC=O.CB(C)Cl | 10 | -41 |
| phosphaethene | O=C1CPC1CCl | 13 | -38 |
| hydrazine | C=CC(=O)NN.Cl | 17 | -27 |
| hydrogen chloride | O=C(Cl)CCCl | 18 | -29 |
| silane | O=CC([SiH3])CCl | 28 | -30 |
| phenol | O[C@]12C=C[C@H](C=C1)/C(=C/CCl)O2 | 28 | 13 |
| hydrogen fluoride | O=C(F)CCCl | 30 | -32 |